Calculated relative energies of isomers, kJ/mol (gas phase, no zero-point energy; best shapes found; from a machine-learned potential)

isomer,energy
C=CCC(=O)CCO,0
C=CCCC(=O)CO,1 ± 1
C=CCC(C=O)CO,24 ± 1
C=CCC(O)/C=C\O,46 ± 1
C=CCC(O)/C=C/O,53 ± 1
C=CC[C@@H]1O[C@H]1CO,107 ± 1
C=CCCOC1CO1,141 ± 1
C1COC[C@@H]2O[C@H]2C1,155 ± 1

---

isomer,energy
C#CCC(=O)F,0
C#CC(=O)CF,85 ± 2
C#C[C@@H]1O[C@@H]1F,158 ± 2

---

isomer,energy
C[B-](=N)/[NH+]=C(\[SiH3])C#CCl,0
CB1NNC1([SiH3])C#CCl,48 ± 3
C=BNNC([SiH3])=C=CCl,130 ± 3
C[BH-]1[NH+]=NC1([SiH3])C#CCl,142 ± 3
C[B-]12N[NH+]1C2([SiH3])C#CCl,143 ± 3

---

isomer,energy
NC(C=O)C(F)F,0
N=CC(O)C(F)F,11 ± 2
N=COCC(F)F,16 ± 2
N/C=C(/O)C(F)F,32 ± 2
NC(O)C=C(F)F,45 ± 2
N[C@@H]1O[C@H](F)[C@H]1F,62 ± 2
N[C@@H]1O[C@H]1C(F)F,70 ± 2